Isomers by computed energy, kcal/mol (gas phase, electronic energies; best shapes found; machine-learned potential)

isomer,energy
[SH+]=CC1CC1,0.0
C=CC1C[SH+]1,1.1 ± 0.3
C1CC2[SH+]C12,7.0 ± 0.3
CCC1C=[S+]1,14.2 ± 0.3

isomer,energy
C=C=CC(=O)NCSN,0.0
C=C=CC(=O)NSCN,2.2 ± 0.6
C=C=C/C(O)=N\SCN,11.7 ± 0.6
C=C=C=C(O)NSCN,34.3 ± 0.6

isomer,energy
COC(N)CC(O)=S,0.0
COC(C)C(=O)SN,3.5 ± 0.6
CO[C@H]1C[C@]1(O)SN,35.1 ± 0.6
C[OH+][CH-]CC(=O)SN,79.8 ± 0.6

isomer,energy
C=C([SiH3])/C(C)=C\C,0.0
C=C([SiH3])/C(C)=C/C,0.0
CC1=C([SiH3])CC1C,3.2 ± 0.5

isomer,energy
CC(=O)C1=C(N)CC1,0.0
C=C(N)C(=C)C(C)=O,1.9 ± 0.6
CCC(=C=N)C(C)=O,3.3 ± 0.6
C/C(O)=C1\CCC1=N,5.5 ± 0.6
C=C(O)C1=C(N)CC1,14.7 ± 0.6

isomer,energy
CC(=C=O)C/C=N/S,0.0
CC1=C([O-])[S+]=NCC1,16.1 ± 2.1
CC(=C=O)CCN=S,18.0 ± 2.1